Isomers by computed energy, kcal/mol (gas phase, electronic energies; best shapes found; from a machine-learned potential, ±0.6 kcal/mol)

isomer,energy
N=C1C=C(NN)[C@@H](F)[C@@H](O)C1,0.0
NNC1=CC(=[NH2+])C[C@H]([O-])[C@@H]1F,34.5
NNC1=C=C(N)C[C@H](O)[C@@H]1F,35.0
CC(N)=C=C(NN)C(F)C=O,37.5

isomer,energy
CC(O)P(C)Cl,0.0
CP(C)C(O)Cl,16.4
CP(C)(O)=CCl,19.4
CP(C)(Cl)=CO,29.4

isomer,energy
C[C@H]([SiH3])C(=N)[C@H](S)Cl,0.0
C[C@H]([SiH3])[C@@]1(N)S[C@@H]1Cl,0.7
C/C([SiH3])=C(/N)C(S)Cl,0.9
C/C([SiH3])=C(/N)[CH-][SH+]Cl,26.9

isomer,energy
N#CC1(O)CC=CS1,0.0
N#CC(=O)CCC=S,7.8
N#CC(=O)C/C=C\S,9.7
N#C/C(O)=C\C=C/S,10.6
N#C/C(O)=C\CC=S,15.5

isomer,energy
C[C@H]1OC[C@H]2CN[C@]1(C)C2,0.0
C=N[C@]1(C)CCCO[C@@H]1C,13.7
C=NC(C)(CC)CCC=O,16.4
C=CC[C@@](C)(N=C)[C@@H](C)O,27.2
C=CC(C)(CCCO)N=C,30.7
C=COCCC[C-](C)[NH+]=C,62.3

isomer,energy
C[C@H]1C(=O)OC[C@@H]1Cl,0.0
CC1=C(O)OCC1Cl,20.1
C/C(=C/CO)C(=O)Cl,22.0
CC(=C=O)C(Cl)CO,30.9

isomer,energy
CNCC(=O)CF,0.0
C/N=C/C(O)CF,1.3
CN/C=C(/O)CF,9.4

isomer,energy
O=C(O)CC(=O)F,0.0
O=C(F)C=C(O)O,5.9
O=C(O)/C=C(/O)F,18.8

isomer,energy
C=C=NC(C)(C)Cl,0.0
C#CNC(C)(C)Cl,13.7
C[C@]1(Cl)C[C@@H]2CN21,17.6

isomer,energy
COCN1CNNC1O,0.0
CON(CC=N)C(N)O,12.4
CONCCNNC=O,19.6
CON1CCNNC1O,21.3
CON(C=O)CCNN,22.7